Isomers by computed energy, kcal/mol (gas phase, no zero-point energy; best shapes found; machine-learned potential, ±0.3 kcal/mol)

COC(C)(C)C(C)=O  0.0
COC(C)(C)CC=O  6.3
COCOC=C(C)C  18.5
COC(C)(C)C1CO1  28.4